Easiest reactions found, calculated (gas phase, no zero-point energy; products apart; ±0.7 kcal/mol)

Reactions of C=CC(=O)[C@@H](C=O)[C@@H](C)N
→ C=CC(=O)/C=C/O.CC=N: reaction energy 23.3 kcal/mol, barrier 31.3 kcal/mol